Calculated reaction path (gas phase, electronic energies; ±0.8 kcal/mol)

CC(=O)CCC(Cl)OC(C)=O → CC1=CC[C@H](Cl)O[C@@](C)(O)O1

22
reactant, positions in Å
C -1.536 0.235 -0.600
C -0.668 1.265 -1.312
C 0.376 1.897 -0.414
Cl 1.054 3.348 -1.189
C -0.904 -1.129 -0.412
C -1.564 -2.020 0.603
O 0.063 -1.484 -1.052
O 1.479 1.033 -0.191
C 1.444 0.283 0.931
C 2.635 -0.614 1.002
O 0.540 0.321 1.729
H -2.441 0.060 -1.190
H -1.872 0.602 0.371
H -1.303 2.070 -1.679
H -0.162 0.816 -2.166
H -0.036 2.212 0.541
H -1.382 -1.600 1.594
H -1.154 -3.023 0.548
H -2.643 -2.042 0.449
H 2.454 -1.454 0.330
H 2.753 -0.978 2.017
H 3.528 -0.096 0.666

22
transition state, 46.5 kcal/mol above the reactant
C -1.416 0.372 -0.064
C -0.790 1.376 -1.033
C 0.536 1.968 -0.600
Cl 1.122 3.115 -1.813
C -0.967 -0.952 -0.098
C -1.832 -2.099 0.336
O 0.257 -1.197 -0.368
O 1.553 0.974 -0.496
C 1.355 0.094 0.504
C 2.516 -0.809 0.718
O 0.618 0.441 1.492
H -2.455 0.533 0.189
H -0.472 0.507 1.057
H -1.478 2.207 -1.182
H -0.624 0.901 -2.002
H 0.465 2.511 0.339
H -2.765 -1.755 0.776
H -1.291 -2.726 1.040
H -2.064 -2.705 -0.540
H 2.860 -1.195 -0.236
H 2.220 -1.624 1.369
H 3.311 -0.233 1.187

22
product, 21.1 kcal/mol relative to the reactant
C -1.578 0.370 -0.411
C -0.856 1.432 -1.197
C 0.456 1.858 -0.576
Cl 1.159 3.190 -1.523
C -1.064 -0.784 0.029
C -1.859 -1.875 0.664
O 0.260 -1.133 -0.098
O 1.412 0.835 -0.588
C 1.243 -0.211 0.339
C 2.549 -0.954 0.374
O 0.947 0.256 1.612
H -2.638 0.510 -0.249
H 0.003 0.446 1.659
H -1.492 2.310 -1.293
H -0.636 1.072 -2.205
H 0.325 2.249 0.432
H -2.914 -1.619 0.706
H -1.492 -2.077 1.670
H -1.739 -2.791 0.084
H 2.793 -1.287 -0.629
H 2.457 -1.808 1.038
H 3.324 -0.284 0.736

Bond lengths, start to saddle to product (Å; atoms in order): C1–H13 1.09, 1.47, 2.61; O7–C9 2.99, 1.91, 1.42; O11–H13 2.78, 1.18, 0.96


CP(C)C(Cl)CCc1ccco1 → CC(CCc1ccco1)P(C)Cl

26
reactant, positions in Å
C 0.004 -0.892 1.388
C 0.192 -0.430 -0.058
C 0.630 -1.551 -0.983
Cl 2.267 -2.133 -0.495
C -0.433 0.211 2.276
C 0.174 0.903 3.273
C -0.771 1.882 3.725
C -1.877 1.709 2.966
O -1.694 0.696 2.074
P 0.731 -1.217 -2.812
C 1.688 0.349 -2.813
C -0.957 -0.547 -3.108
H -0.735 -1.697 1.416
H 0.939 -1.295 1.774
H -0.756 -0.033 -0.425
H 0.922 0.380 -0.088
H -0.023 -2.415 -0.858
H 1.171 0.734 3.641
H -0.641 2.610 4.506
H -2.837 2.193 2.936
H 2.676 0.164 -2.395
H 1.202 1.149 -2.256
H 1.815 0.668 -3.847
H -1.184 0.338 -2.514
H -1.029 -0.283 -4.163
H -1.702 -1.317 -2.911

26
transition state, 56.7 kcal/mol above the reactant
C -0.069 -0.773 1.291
C -0.090 -0.201 -0.137
C 0.071 -1.267 -1.151
Cl 2.577 -2.006 -0.584
C -0.470 0.255 2.282
C 0.167 0.868 3.309
C -0.775 1.785 3.882
C -1.909 1.659 3.155
O -1.746 0.731 2.171
P 1.062 -1.398 -2.550
C 1.886 0.223 -2.744
C -0.799 -0.716 -3.136
H -0.745 -1.628 1.351
H 0.935 -1.130 1.510
H -1.076 0.251 -0.298
H 0.669 0.570 -0.241
H -0.573 -2.134 -1.012
H 1.181 0.686 3.619
H -0.625 2.444 4.718
H -2.873 2.129 3.202
H 2.941 0.087 -2.526
H 1.485 0.999 -2.099
H 1.771 0.534 -3.783
H -1.158 0.206 -2.685
H -0.500 -0.514 -4.164
H -1.562 -1.487 -3.130

26
product, -14.8 kcal/mol relative to the reactant
C -0.361 -0.870 0.986
C -0.203 -0.114 -0.336
C 0.048 -1.052 -1.526
Cl 2.852 -1.249 -0.392
C -0.668 0.034 2.121
C 0.049 0.491 3.178
C -0.812 1.381 3.902
C -1.985 1.396 3.226
O -1.918 0.583 2.136
P 1.780 -1.182 -2.167
C 2.133 0.555 -2.618
C -0.837 -0.700 -2.727
H -1.161 -1.607 0.887
H 0.556 -1.411 1.212
H -1.114 0.458 -0.520
H 0.603 0.613 -0.223
H -0.192 -2.076 -1.223
H 1.064 0.225 3.412
H -0.589 1.928 4.800
H -2.921 1.897 3.382
H 3.205 0.646 -2.783
H 1.828 1.268 -1.853
H 1.624 0.781 -3.555
H -0.697 0.340 -3.020
H -0.628 -1.330 -3.592
H -1.885 -0.830 -2.461

Changing bonds at start, saddle and product (Å; atoms numbered as listed): C3–Cl4 1.80, 2.67, 3.03; P10–C12 1.84, 2.07, 2.72; C3–C12 2.84, 2.24, 1.53; Cl4–P10 2.93, 2.55, 2.07